Computed reactions, easiest found (gas phase, electronic energies; relative to separate molecules)

C=P.O=C/C=C/CCO
→ CPOCC/C=C/C=O: reaction energy -149 ± 3 kJ/mol, activation energy 117 ± 3 kJ/mol
→ O=C[C@H]1PC[C@@H]1CCO: reaction energy -122 ± 3 kJ/mol, activation energy 124 ± 9 kJ/mol
→ C=PO/C=C\CCCO: reaction energy -105 ± 3 kJ/mol, activation energy 134 ± 3 kJ/mol
→ CPOC=C=CCCO: reaction energy -38 ± 3 kJ/mol, activation energy 156 ± 3 kJ/mol
→ O=C/C=C/CCOCP: reaction energy -55 ± 3 kJ/mol, activation energy 166 ± 3 kJ/mol

C=P.O=C/C=C/C(=O)O
→ CPOC(=O)/C=C/C=O: reaction energy -139 ± 3 kJ/mol, activation energy 53 ± 3 kJ/mol
→ CPC(C=C=O)C(=O)O: reaction energy -122 ± 3 kJ/mol, activation energy 109 ± 3 kJ/mol
→ O=C/C=C/C(=O)OCP: reaction energy -58 ± 3 kJ/mol, activation energy 117 ± 3 kJ/mol

C=P.O=C/C=C/C(F)F
→ FC(F)C1C=COCP1: reaction energy -129 ± 3 kJ/mol, activation energy 66 ± 3 kJ/mol
→ O=C[C@H]1PC[C@@H]1C(F)F: reaction energy -142 ± 3 kJ/mol, activation energy 100 ± 9 kJ/mol
→ CPC(C=O)C=C(F)F: reaction energy -102 ± 3 kJ/mol, activation energy 104 ± 3 kJ/mol
→ CPC(C=C=O)C(F)F: reaction energy -119 ± 3 kJ/mol, activation energy 123 ± 3 kJ/mol
→ C=PC(C=O)CC(F)F: reaction energy -120 ± 3 kJ/mol, activation energy 132 ± 3 kJ/mol
→ C=PO/C=C\CC(F)F: reaction energy -132 ± 3 kJ/mol, activation energy 134 ± 3 kJ/mol

C=P.O=C/C=C\Br
→ BrC1C=COCP1: reaction energy -135 ± 2 kJ/mol, activation energy 63 ± 2 kJ/mol
→ BrC1C=COPC1: reaction energy -210 ± 2 kJ/mol, activation energy 75 ± 2 kJ/mol
→ O=C[C@H]1PC[C@H]1Br: reaction energy -139 ± 2 kJ/mol, activation energy 124 ± 9 kJ/mol
→ CPOC=C=CBr: reaction energy -43 ± 2 kJ/mol, activation energy 139 ± 2 kJ/mol
→ Br/C=C\C1CPO1: reaction energy -102 ± 2 kJ/mol, activation energy 151 ± 2 kJ/mol

C=P.CC/C=C/C=O
→ CCC1C=COCP1: reaction energy -107 ± 2 kJ/mol, activation energy 52 ± 2 kJ/mol
→ C=[PH]1OC=CC1CC: reaction energy -81 ± 2 kJ/mol, activation energy 93 ± 2 kJ/mol
→ CCC(C=C=O)PC: reaction energy -104 ± 2 kJ/mol, activation energy 113 ± 2 kJ/mol
→ C=POC/C=C/CC: reaction energy -101 ± 2 kJ/mol, activation energy 163 ± 2 kJ/mol

C=P.O=C/C=C/C1CCC1
→ C1=CC(C2CCC2)CPO1: reaction energy -184 ± 3 kJ/mol, activation energy 66 ± 3 kJ/mol

C=P.O=C/C=C/c1ccco1
→ C1=CC(c2ccco2)CPO1: reaction energy -167 ± 3 kJ/mol, activation energy 51 ± 3 kJ/mol

C=P.O=C/C=C/c1ccccc1
→ O=C/C=C/[C@@]12C=C[C@@H](C=C1)PC2: reaction energy -11 ± 4 kJ/mol, activation energy 91 ± 4 kJ/mol
→ CPC(C=C=O)c1ccccc1: reaction energy -94 ± 4 kJ/mol, activation energy 122 ± 4 kJ/mol
→ C=PC1(/C=C/C=O)C=CCC=C1: reaction energy 48 ± 4 kJ/mol, activation energy 201 ± 4 kJ/mol
→ C=PC1CC=CC=C1/C=C/C=O: reaction energy 26 ± 4 kJ/mol, activation energy 202 ± 4 kJ/mol